Isomers, calculated energies in kcal/mol (gas phase, no zero-point energy; best shapes found)

isomer,energy
Cc1cn(C)nc1C,0.0
Cc1cnn(C)c1C,0.5 ± 0.6
C=C1NN(C)C=C1C,33.1 ± 0.6
CC1=[C-][NH+](C)N=C1C,65.5 ± 0.6

---

isomer,energy
O=C=CCC1(Cl)[C@@H]2C[C@H]21,0.0
C=C/C=C(/Cl)CC#CO,6.3 ± 0.6
OC#CCC1=CCC1Cl,12.9 ± 0.6
OC#CCC1(Cl)[C@@H]2C[C@H]21,30.6 ± 0.6

---

isomer,energy
CC#CC[SiH3],0.0
C=C=C(C)[SiH3],0.7 ± 0.3
C/C=C1\C[SiH2]1,7.0 ± 0.4
CC1=CC1[SiH3],23.1 ± 0.3

---

isomer,energy
N#C/C(Cl)=C1\CCCN1,0.0
C=CCC(=N)C(Cl)C#N,22.1 ± 0.6
C=N/C(CC)=C(\Cl)C#N,22.6 ± 0.6
N=C=C(Cl)C1=CCCN1,34.4 ± 0.7
N=C=C(Cl)[C@@]12CC[C@@H]1N2,65.3 ± 0.6

---

isomer,energy
C[C@@H]1[C@@H]2N=N[C@]13CCC[C@@H]3S2,0.0
C[C@@H]1C=NN[C@]12CCCC2=S,6.2 ± 0.8
C[C@H]1C2=C(CCC2)S[C@H]1N=N,14.6 ± 0.8
C[C@@H]1[C]NN[C@]12CCCC2=S,41.6 ± 0.8

---

isomer,energy
CS(=O)(=O)[Si@@H]1CC[C@@H](O)O1,0.0
CS(=O)(=O)[SiH2]CCC(=O)O,15.6 ± 0.7
CS(=O)(O)=[SiH]CCC(=O)O,54.5 ± 0.7
C=S(=O)(O)[SiH2]CCC(=O)O,61.7 ± 0.7
CS1(=O)=[SiH]CCC(O)(O)O1,62.4 ± 0.7